Calculated relative energies of isomers, kJ/mol (gas phase, electronic energies; best shapes found; machine-learned potential, ±3 kJ/mol)

C=CC1=CCCC(N)O1  0
C/C=C1\C=CCC(N)O1  2
CCC(=O)/C=C\CC=N  23

C[Si@]12C[C@@]1(N)CC(=O)S2  0
CC(=O)S[Si]1(C)CC1=N  64
C=C(O)S[Si]1(C)CC1=N  151

CSC1=C(O)SCC1CBr  0
CS/C(C(O)=S)=C(/C)CBr  37
C=C(CBr)C(SC)C(O)=S  56
CSC(=C=O)C(CS)CBr  69

C=C(C=O)C(C)(O)COC  0
COC/C(C)=C(\C=O)CO  28
C=C(COC)C(C=O)CO  35
COC[C@]1(C)OC[C@H]1C=O  57
C=C(COC)OC/C=C\O  98
COCC1(C)OC/C1=C\O  102